Calculated start, saddle point and product (gas phase, electronic energies; machine-learned potential, ±0.6 kcal/mol)

CC(=C=N)/C(C)=N\O → C/C(C=N)=C(\C)N=O ([1,5] hydrogen shift)

16
reactant, positions in Å
C 0.44 0.69 1.56
C 0.45 0.20 0.13
C 1.58 0.14 -0.54
N 2.60 0.23 -1.21
C -0.81 -0.32 -0.46
C -1.67 -1.20 0.40
N -1.26 -0.06 -1.63
O -0.52 0.79 -2.43
H 1.42 1.09 1.83
H -0.30 1.48 1.69
H 0.20 -0.12 2.25
H 3.22 -0.58 -1.20
H -2.02 -0.67 1.28
H -1.11 -2.07 0.74
H -2.53 -1.53 -0.18
H 0.19 1.17 -1.90

16
transition state, 32.7 kcal/mol above the reactant
C 0.93 -0.81 1.07
C -0.21 -0.24 0.28
C -1.48 -0.23 0.86
N -2.28 -0.90 1.58
C 0.05 0.56 -0.86
C 1.40 0.64 -1.49
N -0.83 1.48 -1.23
O -2.04 1.36 -0.79
H 0.57 -1.47 1.85
H 1.53 -0.02 1.53
H 1.59 -1.37 0.41
H -2.11 -1.90 1.51
H 2.16 0.95 -0.78
H 1.37 1.36 -2.31
H 1.70 -0.33 -1.89
H -1.94 0.86 0.42

16
product, 9.3 kcal/mol relative to the reactant
C 0.81 -0.95 0.93
C -0.25 -0.09 0.31
C -1.55 0.04 1.01
N -2.07 -0.80 1.81
C 0.05 0.61 -0.81
C 1.40 0.64 -1.45
N -0.87 1.53 -1.42
O -2.04 1.21 -1.38
H 0.40 -1.64 1.66
H 1.55 -0.33 1.44
H 1.34 -1.53 0.17
H -1.51 -1.65 1.88
H 2.19 0.85 -0.73
H 1.42 1.40 -2.22
H 1.63 -0.33 -1.91
H -2.10 0.97 0.86

Bond lengths, start to saddle to product (Å; atoms in order): O8–H16 0.97, 1.31, 2.25; C3–H16 2.20, 1.26, 1.08


C=N/C(C#CN(C)OC)=C/[SiH3] → C=N/C(C=C=NC)=C/[SiH3].C=O (loss of formaldehyde)

23
reactant, positions in Å
C -1.94 0.10 3.10
N -1.11 -0.88 3.05
C -0.38 -1.07 1.85
C -0.56 -0.18 0.73
C -0.72 0.57 -0.20
N -0.93 1.41 -1.23
C -0.98 0.80 -2.55
O -0.06 2.54 -1.20
C 1.32 2.16 -1.25
C 0.48 -2.10 1.78
Si 1.51 -2.42 0.26
H -2.49 0.24 4.02
H -2.10 0.78 2.27
H -0.05 0.31 -2.83
H -1.78 0.06 -2.54
H -1.23 1.58 -3.27
H 1.57 1.69 -2.20
H 1.57 1.49 -0.43
H 1.87 3.09 -1.15
H 0.54 -2.73 2.66
H 2.32 -1.24 -0.09
H 2.42 -3.55 0.53
H 0.66 -2.77 -0.90

23
transition state, 23.8 kcal/mol above the reactant
C -1.55 0.20 2.90
N -0.63 -0.68 2.85
C 0.03 -0.92 1.62
C -0.35 -0.23 0.42
C -1.16 0.35 -0.36
N -1.54 1.24 -1.17
C -1.84 0.93 -2.56
O 0.13 2.19 -1.52
C 1.15 1.79 -0.77
C 1.05 -1.80 1.61
Si 2.00 -2.25 0.07
H -2.04 0.37 3.85
H -1.87 0.79 2.04
H -1.15 0.19 -2.97
H -2.86 0.54 -2.59
H -1.78 1.85 -3.12
H 1.97 1.34 -1.34
H 0.80 0.86 -0.12
H 1.48 2.51 -0.02
H 1.30 -2.24 2.57
H 2.78 -1.09 -0.41
H 2.93 -3.35 0.40
H 1.08 -2.68 -0.99

23
product, -41.5 kcal/mol relative to the reactant
C -0.98 -0.68 3.13
N -0.92 -0.95 1.89
C 0.34 -0.90 1.26
C 0.35 -0.11 0.04
C -0.73 0.55 -0.36
N -1.68 1.23 -0.69
C -2.79 0.73 -1.50
O -0.93 2.11 -3.78
C -0.00 2.47 -3.10
C 1.41 -1.59 1.72
Si 3.08 -1.66 0.93
H -1.94 -0.76 3.63
H -0.11 -0.38 3.71
H -2.69 -0.33 -1.70
H -3.71 0.93 -0.96
H -2.80 1.29 -2.44
H 0.83 1.79 -2.85
H 1.23 -0.08 -0.58
H 0.05 3.49 -2.69
H 1.24 -2.18 2.61
H 3.87 -0.44 1.21
H 3.82 -2.81 1.47
H 2.99 -1.79 -0.54

Bond lengths, start to saddle to product (Å; atoms in order): N6–O8 1.42, 1.95, 3.30; C9–H18 1.09, 1.18, 3.78; C4–H18 2.95, 1.68, 1.08


COCS(N)(=O)=O → COCS(=N)(=O)O ([1,3] hydrogen shift)

14
reactant, positions in Å
C 0.44 -0.45 0.20
S 1.03 0.67 -1.05
O 0.48 0.27 -2.30
O 2.44 0.78 -0.83
N 0.36 2.10 -0.59
O -0.95 -0.49 0.15
C -1.47 -1.39 1.11
H 0.90 -1.41 -0.03
H 0.82 -0.08 1.16
H 1.07 2.80 -0.45
H -0.38 2.38 -1.21
H -1.07 -2.40 0.96
H -1.24 -1.06 2.13
H -2.55 -1.41 0.98

14
transition state, 47.7 kcal/mol above the reactant
C 0.35 -0.38 0.22
S 0.79 0.83 -1.02
O 0.45 0.31 -2.30
O 2.25 1.12 -0.71
N 0.35 2.27 -0.59
O -1.01 -0.59 0.13
C -1.45 -1.55 1.07
H 0.94 -1.28 -0.00
H 0.66 0.05 1.18
H 1.73 2.24 -0.57
H -0.42 2.68 -1.10
H -0.96 -2.51 0.91
H -1.25 -1.21 2.09
H -2.52 -1.66 0.93

14
product, 26.0 kcal/mol relative to the reactant
C 0.33 -0.31 0.21
S 0.67 0.96 -1.01
O 0.50 0.36 -2.29
O 2.22 1.09 -0.65
N 0.12 2.31 -0.63
O -1.03 -0.59 0.11
C -1.43 -1.56 1.06
H 0.96 -1.17 -0.02
H 0.60 0.11 1.19
H 2.38 2.03 -0.53
H -0.75 2.49 -1.10
H -0.91 -2.50 0.90
H -1.24 -1.21 2.08
H -2.50 -1.70 0.92

Bond lengths, start to saddle to product (Å; atoms in order): N5–H10 1.01, 1.38, 2.27; O4–H10 2.48, 1.24, 0.97